Easiest reactions found, calculated (electronic energies, gas phase; reactants and products apart; closed-shell steps only; machine-learned potential, ±3 kJ/mol)

From CNC(C)(O)C(=C=N)N(C)O
  CC(=O)C(=C=N)N(C)O.CN   ΔE = 27 kJ/mol; Ea = 136 kJ/mol
  C=NC(=C=N)C(C)(O)NC.O   ΔE = -99 kJ/mol; Ea = 215 kJ/mol
  CNC(C)(O)/C(=N\O)C(C)=N   ΔE = -116 kJ/mol; Ea = 305 kJ/mol


From CC1(C)CC(O)N1S
  CC(C)(CC=O)NS   ΔE = -23 kJ/mol; Ea = 185 kJ/mol
  CC(C)(C)N(S)C=O   ΔE = -68 kJ/mol; Ea = 297 kJ/mol


From C/N=C(\Cl)C#N.C=C=C=CSS
  C/N=C(\Cl)C1=NC(SS)C#CC1   ΔE = -12 kJ/mol; Ea = 126 kJ/mol
  C/N=C(\Cl)C1=NCC#CC1SS   ΔE = 0 kJ/mol; Ea = 130 kJ/mol


From CCOCC#C/C(P)=N\Cl
  CCOCC#CC(=P)NCl   ΔE = 25 kJ/mol; Ea = 161 kJ/mol
  C=C=C/C(P)=N\Cl.CC=O   ΔE = 2 kJ/mol; Ea = 187 kJ/mol
  CCOC=C=C=C(P)NCl   ΔE = 51 kJ/mol; Ea = 325 kJ/mol


From C#CC(F)SC.C=NOSCO
  C=NOSCO/C=C/C(F)SC   ΔE = -134 kJ/mol; Ea = 200 kJ/mol
  C=NOSCOC(=C)C(F)SC   ΔE = -132 kJ/mol; Ea = 203 kJ/mol


From N=CC(F)(S)C(=N)C=O
  N=C1[C@H](O)N=C[C@]1(F)S   ΔE = -30 kJ/mol; Ea = 192 kJ/mol
  F.N=CC(=S)C(=N)C=O   ΔE = 31 kJ/mol; Ea = 194 kJ/mol
  N#CC=O.N/C=C(/F)S   ΔE = 63 kJ/mol; Ea = 198 kJ/mol
  N=C=CO.N=CC(F)=S   ΔE = 165 kJ/mol; Ea = 223 kJ/mol
  N#CC(F)(S)C=N.[C-]#[O+].[H][H]   ΔE = 104 kJ/mol; Ea = 287 kJ/mol